Calculated reactions, lowest barriers found (electronic energies, gas phase; products apart; closed-shell steps only)

Reactant: C=C1COCC(C)C1=N
Product: C=C(C)C(=N)C(C)C=O
Barrier: 2.65 ± 0.03 eV
Reaction energy: -0.07 ± 0.03 eV

Reactant: C=C1COCC(C)C1=N
Product: C=C1COCC(C)=C1N
Barrier: 3.13 ± 0.03 eV
Reaction energy: -0.05 ± 0.03 eV

Reactant: C=C1COCC(C)C1=N
Product: C=CCOCC(C)C#N
Barrier: 4.27 ± 0.03 eV
Reaction energy: +0.22 ± 0.03 eV

Reactant: C=C1COCC(C)C1=N
Product: C=C(C#N)COCCC
Barrier: 4.36 ± 0.03 eV
Reaction energy: +0.16 ± 0.03 eV


Reactant: ClC1CCCCO1
Product: C1=COCCC1.Cl
Barrier: 1.72 ± 0.02 eV
Reaction energy: +0.83 ± 0.02 eV

Reactant: ClC1CCCCO1
Product: ClCC1CCCO1
Barrier: 3.47 ± 0.02 eV
Reaction energy: +0.27 ± 0.02 eV

Reactant: ClC1CCCCO1
Product: C=CCCC(O)Cl
Barrier: 3.57 ± 0.02 eV
Reaction energy: +0.54 ± 0.02 eV

Reactant: ClC1CCCCO1
Product: OCCC/C=C/Cl
Barrier: 3.75 ± 0.02 eV
Reaction energy: +0.80 ± 0.02 eV

Reactant: ClC1CCCCO1
Product: O=CCCCCCl
Barrier: 3.98 ± 0.09 eV
Reaction energy: +0.25 ± 0.02 eV

Reactant: ClC1CCCCO1
Product: CCCCC(=O)Cl
Barrier: 3.98 ± 0.09 eV
Reaction energy: -0.26 ± 0.02 eV


Reactant: C#CC(S)(/N=C/CN)OC
Product: C#CC(=S)/N=C/CN.CO
Barrier: 1.60 ± 0.03 eV
Reaction energy: +0.34 ± 0.03 eV

Reactant: C#CC(S)(/N=C/CN)OC
Product: C=C=C(S)/N=C/CN.C=O
Barrier: 2.04 ± 0.03 eV
Reaction energy: +0.27 ± 0.03 eV

Reactant: C#CC(S)(/N=C/CN)OC
Product: C#C/C(=N\C=C\N)OC.S
Barrier: 2.24 ± 0.03 eV
Reaction energy: -0.02 ± 0.03 eV

Reactant: C#CC(S)(/N=C/CN)OC
Product: COC1=NC(CN)C=C1S
Barrier: 2.25 ± 0.03 eV
Reaction energy: -2.41 ± 0.03 eV

Reactant: C#CC(S)(/N=C/CN)OC
Product: COC=C=C(S)/N=C/CN
Barrier: 2.66 ± 0.03 eV
Reaction energy: -0.23 ± 0.03 eV

Reactant: C#CC(S)(/N=C/CN)OC
Product: C=C1SC1(/N=C/CN)OC
Barrier: 2.73 ± 0.03 eV
Reaction energy: -0.64 ± 0.03 eV

Reactant: C#CC(S)(/N=C/CN)OC
Product: C=C(S)/C(=N\C1CN1)OC
Barrier: 3.60 ± 0.03 eV
Reaction energy: -0.76 ± 0.03 eV